Easiest reactions found, calculated (electronic energies, gas phase)

# OC(=S)C1CN1
  O=C(S)C1CN1   Ea = 1.37 ± 0.02 eV; ΔE -0.13 ± 0.02 eV  ([1,3] hydrogen shift)
  C=[NH+]/C=C(\O)[S-]   Ea = 1.74 ± 0.02 eV; ΔE 0.20 ± 0.02 eV  (ring opening)
  C=[NH+]/C=C(/O)[S-]   Ea = 1.86 ± 0.02 eV; ΔE 0.04 ± 0.02 eV  (ring opening)
  OC1=CNCS1   Ea = 2.00 ± 0.02 eV; ΔE -0.14 ± 0.02 eV  ([1,3] shift of a group)
  N=C/C=C(/O)S   Ea = 2.48 ± 0.09 eV; ΔE -0.15 ± 0.02 eV
  O[C@@]1(S)[C@H]2CN21   Ea = 2.67 ± 0.02 eV; ΔE 1.33 ± 0.02 eV
  O/C(S)=C1/CN1   Ea = 2.77 ± 0.02 eV; ΔE 1.23 ± 0.02 eV  ([1,3] hydrogen shift)
  C/N=C/C(O)=S   Ea = 2.86 ± 0.02 eV; ΔE -0.52 ± 0.02 eV